Easiest reactions found, calculated (gas phase, electronic energies; reactants and products apart; closed-shell steps only; from a machine-learned potential)

C#C[C@H]1S[C@@H]2N=C[C@@]1(Cl)CO2

| product | barrier (kcal/mol) | reaction energy (kcal/mol) | kind |
|---|---|---|---|
| C#CC=S.ClC1=CN=COC1 | 39.6 ± 0.8 | 28.7 ± 0.8 | retro-[4+2] cycloaddition |
| C#CC1SC=NC=C1Cl.C=O | 47.2 ± 0.8 | 24.1 ± 0.8 | retro-[4+2] cycloaddition |

---

CCN(O)[SiH2]N

| product | barrier (kcal/mol) | reaction energy (kcal/mol) | kind |
|---|---|---|---|
| CCN[SiH](N)O | 39.0 ± 2.0 | -83.5 ± 0.4 |  |
| CC=N.N[SiH2]O | 44.9 ± 0.5 | -40.2 ± 0.4 |  |
| C=NC.N[SiH2]O | 50.9 ± 0.4 | -30.6 ± 0.4 |  |
| C=C.N[SiH2]NO | 73.7 ± 0.4 | 23.3 ± 0.4 | loss of ethylene |

---

CC(Cl)N(C)P.CCNSCO

| product | barrier (kcal/mol) | reaction energy (kcal/mol) | kind |
|---|---|---|---|
| CCNPN(C)C(C)Cl.OCS | 63.9 ± 2.2 | -21.9 ± 0.8 |  |
| CCNSCPN(C)C(C)Cl.O | 73.1 ± 2.2 | -15.5 ± 0.8 |  |

---

COC(C)(C)NCS

| product | barrier (kcal/mol) | reaction energy (kcal/mol) | kind |
|---|---|---|---|
| COC(C)(C)[NH2+]C[S-] | 31.4 ± 0.6 | 22.6 ± 0.6 | [1,3] hydrogen shift |
| CC(C)=NCS.CO | 52.9 ± 0.6 | 14.5 ± 0.6 | loss of methanol |
| CC1(C)NCCO1.S | 75.0 ± 0.6 | 0.3 ± 0.6 | loss of hydrogen sulfide |
| C=C(C)OC.NCS | 75.3 ± 0.6 | 18.2 ± 0.6 |  |